Computed reactions, easiest found (gas phase, no zero-point energy; relative to separate molecules; products apart, ions in contact; closed-shell steps only; machine-learned potential)

# C=N[Si@@H](OC)[C@](C)(OC)SC
→ C=N[Si@@](OC)(SC)[C@@H](C)OC: barrier 202 ± 3 kJ/mol, ΔE = -94 ± 3 kJ/mol
→ C=N[SiH](OC)C(=C)SC.CO: barrier 289 ± 3 kJ/mol, ΔE = 56 ± 3 kJ/mol
→ C=N/[Si](OC)=C(/C)SC.CO: barrier 325 ± 3 kJ/mol, ΔE = 153 ± 3 kJ/mol
# C=C(O)C(O)(CSSC)N=S
→ C=C(O)/[N+]([S-])=C(/O)CSSC: barrier 121 ± 9 kJ/mol, ΔE = -93 ± 9 kJ/mol
→ C=C=O.CSSC/C(O)=N\S: barrier 142 ± 9 kJ/mol, ΔE = -28 ± 9 kJ/mol
→ C=C([O-])C(O)(CSSC)[NH+]=S: barrier 163 ± 9 kJ/mol, ΔE = 51 ± 9 kJ/mol
→ C=C(O)C(O)(/C=[S+]/SC)N[S-]: barrier 175 ± 9 kJ/mol, ΔE = 56 ± 9 kJ/mol
→ C=C(O)/C(CSSC)=N\SO: barrier 225 ± 9 kJ/mol, ΔE = -60 ± 9 kJ/mol
# BCC1(F)CC1.CC1(F)CC1
→ CC1(F)CB(CC2(F)CC2)C1.[H][H]: barrier 112 ± 3 kJ/mol, ΔE = -62 ± 3 kJ/mol
# C=CC(=O)C(O)C=C
→ O=C=CCC/C=C/O: barrier 160 ± 1 kJ/mol, ΔE = 20 ± 1 kJ/mol
→ O=C1[C@H]2C[C@H](C2)[C@@H]1O: barrier 214 ± 8 kJ/mol, ΔE = -23 ± 1 kJ/mol
→ O=C=CCC/C=C\O: barrier 216 ± 2 kJ/mol, ΔE = 10 ± 1 kJ/mol
→ C=CC=O.CC=C=O: barrier 233 ± 1 kJ/mol, ΔE = 73 ± 1 kJ/mol
→ C=CC(=O)/C(O)=C\C: barrier 257 ± 1 kJ/mol, ΔE = -21 ± 1 kJ/mol
→ C=C[C@@H]1O[C@@]1(O)C=C: barrier 274 ± 2 kJ/mol, ΔE = 73 ± 1 kJ/mol
→ C=CC(=O)[C@@H]1O[C@@H]1C: barrier 304 ± 1 kJ/mol, ΔE = 44 ± 1 kJ/mol
→ C/C=C/O.C=C=C=O: barrier 323 ± 1 kJ/mol, ΔE = 180 ± 1 kJ/mol
→ C=C=CO.CC=C=O: barrier 330 ± 1 kJ/mol, ΔE = 176 ± 1 kJ/mol
# C=C[C@@H]1C[C@@H]1c1ccc(C#N)cc1
→ C=C=CCCc1ccc(C#N)cc1: barrier 237 ± 4 kJ/mol, ΔE = 24 ± 4 kJ/mol
# C/C(Br)=C(/[O-])Cl
→ C/C(Cl)=C(/[O-])Br: barrier 95 ± 2 kJ/mol, ΔE = -9 ± 2 kJ/mol
→ C=CC(=O)Br.[Cl-]: barrier 142 ± 2 kJ/mol, ΔE = -50 ± 2 kJ/mol
# C=C[C@@H]1C[C@H]1CC#N
→ C=C(/C=C\C)CC#N: barrier 258 ± 9 kJ/mol, ΔE = -35 ± 2 kJ/mol
→ C/C=C\C=C\CC#N: barrier 258 ± 9 kJ/mol, ΔE = -46 ± 2 kJ/mol
→ C=C=N.C=CC1=CC1: barrier 358 ± 2 kJ/mol, ΔE = 297 ± 2 kJ/mol
→ C=C=N.C=CC1C=C1: barrier 368 ± 3 kJ/mol, ΔE = 316 ± 2 kJ/mol
# C#CC1=C(C)CCC=N1
→ C#CC1=NC=CCC1C: barrier 189 ± 3 kJ/mol, ΔE = 9 ± 3 kJ/mol
→ C=C=C1N=CCCC1=C: barrier 207 ± 3 kJ/mol, ΔE = 10 ± 3 kJ/mol
→ C#CC1=NC[C@@H]2C[C@]12C: barrier 276 ± 3 kJ/mol, ΔE = 39 ± 3 kJ/mol
→ C=C1CCC=NC12C=C2: barrier 298 ± 9 kJ/mol, ΔE = 90 ± 3 kJ/mol
→ C=C=C1N=CCC=C1C: barrier 325 ± 3 kJ/mol, ΔE = -18 ± 3 kJ/mol
# CBC(C)CC.CC(=O)N(N)P
→ CCC(C)[BH-](C)[N+](N)(P)C(C)=O: barrier 22 ± 4 kJ/mol, ΔE = -10 ± 4 kJ/mol
# C=NC1=CNCC1
→ C1CC2=NCC2N1: barrier 170 ± 2 kJ/mol, ΔE = 78 ± 2 kJ/mol
→ C=NC(=C)[CH-][NH+]=C: barrier 285 ± 2 kJ/mol, ΔE = 164 ± 2 kJ/mol
→ C[N-]C1=CC[NH+]=C1: barrier 326 ± 9 kJ/mol, ΔE = 112 ± 9 kJ/mol
→ C/N=C1\C=NCC1: barrier 370 ± 2 kJ/mol, ΔE = -38 ± 2 kJ/mol
# N#Cc1ccc([C@@H]2C[C@@H]2/C=C\CO)cc1
→ N#CC1=C[C@H]2C(=CCC=C[C@@H]2CO)C=C1: barrier 132 ± 4 kJ/mol, ΔE = 18 ± 4 kJ/mol
# OB(O)/C=C/[C@@H]1C[C@H]1Br
→ OB(O)C/C=C\C=C\Br: barrier 238 ± 9 kJ/mol, ΔE = -37 ± 3 kJ/mol
→ C=C(Br)/C=C\CB(O)O: barrier 245 ± 9 kJ/mol, ΔE = -27 ± 3 kJ/mol